[1,4] shift of a group, calculated reaction energy (gas phase, electronic energies; closed-shell steps only)

(reaction energy; kcal/mol)
- COC(=O)C[O-] → COCC(=O)[O-]: -28.0 ± 0.2
- [O-]CC1CO1 → [O-]C1COC1: -6.6 ± 0.2
- C=C(S)/C(OC)=C(/N)C#N → C=C(S)/C([O-])=C(\C#N)[NH2+]C: 2.0 ± 0.7
- [O-]CC1CCC1 → [CH2-]C1CCOC1: 18.6 ± 2.0